Isomers, calculated energies in kcal/mol (gas phase, electronic energies; best shapes found)

O=C1C=CNC2(CS2)C1 < C#CC(=O)/C=C(/N)CS < C#CC(=O)CC1(N)CS1 < C#CC(=O)C/C(N)=C\S < C#CC(=O)CC(=N)CS < C#C/C(O)=C/C1(N)CS1 < C#CC(=O)CC(N)C=S
0.0, 34.8 ± 0.6, 39.9 ± 0.6, 41.0 ± 0.6, 42.9 ± 0.6, 45.1 ± 0.6, 46.0 ± 0.6

CC(=S)C1(C)CCNC1 < CC1=C(C)SCCNC1 < C=CNCC(C)C(C)=S < C=C(C)C(=C)SCCN < C=CNC/C(C)=C(/C)S < C=NC/C(C)=C(/C)SC
0.0, 2.3 ± 0.6, 11.2 ± 0.6, 13.3 ± 0.6, 14.1 ± 0.6, 17.2 ± 0.6

O=C(Cl)n1cncc1S < O=C(Cl)N1CN=CC1=S < O=C(Cl)SC1=NCN=C1 < O=C(Cl)n1c[nH+]cc1[S-] < O=C(Cl)N1CN=C=C1S
0.0, 3.1 ± 0.6, 9.9 ± 0.6, 16.0 ± 0.7, 67.6 ± 0.6

CO/C([SiH3])=C1/C=CNC1(C)S < CO/C([SiH3])=C1/CC=[NH+]C1(C)[S-] < C/[O+]=C(\[SiH3])C1=CCNC1(C)[S-]
0.0, 22.1 ± 0.8, 44.8 ± 2.1

C=CC(=C/C)/C(C)=N\C < C/N=C(/C)C1=CCC1C < C=N/C(C)=C1\CCC1C < C=NC(C)=C=CCCC
0.0, 9.5 ± 0.6, 9.8 ± 0.6, 18.6 ± 0.6

C#CN(C)C#CC(C)O < C#CN(C)/C=C1/OC1C < CC(O)C1=C=[N+](C)[C-]=C1 < CC1C#CN(C)[C]CO1
0.0, 0.4 ± 0.6, 18.8 ± 2.1, 29.1 ± 0.6